Easiest calculated reactions found for CSC(=O)CCCO, by partner (gas phase, electronic energies; relative to separate molecules; products apart, ions in contact; closed-shell steps only; ±3 kJ/mol)

barrier and reaction energy in kJ/mol
ozone → C[S+]=O.O=C(CCCO)O[O-]   63   -192
hydrazoic acid → CSC(O)(CCCO)N=[N+]=[N-]   114   9
methyl vinyl ether → COC(C)O/C(=C\CCO)SC   161   6
hydrogen cyanide → C=N.CSC(=O)CCC=O   172   33
silane → CSC(CCCO)O[SiH3]   174   -122
water → CS.O=C(O)CCCO   186   -8
phosphine → CSC(O)(P)CCCO   229   1
pyrrole → CSC(O)(CCCO)n1cccc1   232   5
trimethylamine → CSC(O)CCCO.[CH]N(C)C   238   219